Computed reactant, transition state and product (gas phase, no zero-point energy; ±0.6 kcal/mol)

CSC(C)(O)N(O)F → CSN(O)C(C)=O.F (loss of hydrogen fluoride)

Start (Å)
C 2.21 0.97 0.45
S 0.49 1.50 0.39
C -0.33 -0.10 0.26
C -1.82 0.08 0.51
O 0.26 -0.98 1.16
N -0.02 -0.62 -1.11
O -0.85 0.03 -1.98
F -0.59 -1.98 -1.05
H 2.39 0.38 1.35
H 2.80 1.88 0.48
H 2.46 0.40 -0.43
H -2.33 -0.86 0.29
H -2.23 0.86 -0.11
H -1.95 0.33 1.56
H -0.07 -1.86 0.96
H -0.38 -0.03 -2.82

Saddle point (Å), 18.5 kcal/mol above the start
C 2.22 0.91 0.44
S 0.56 1.52 0.14
C -0.40 -0.08 0.31
C -1.85 0.20 0.58
O 0.19 -0.99 1.08
N -0.01 -0.31 -1.08
O -1.01 -0.07 -1.90
F -0.18 -2.34 -0.78
H 2.20 0.32 1.35
H 2.85 1.79 0.56
H 2.55 0.31 -0.39
H -2.41 -0.71 0.35
H -2.24 1.03 -0.00
H -1.95 0.41 1.64
H 0.14 -1.82 0.39
H -0.62 -0.16 -2.78

Product (Å), -43.9 kcal/mol from the start
C 2.25 0.18 -0.98
S 1.14 1.39 -0.25
C -0.94 -0.03 0.70
C -2.40 -0.36 0.55
O -0.31 -0.32 1.70
N -0.34 0.59 -0.37
O -1.20 0.98 -1.41
F 2.21 -0.88 2.02
H 2.28 -0.72 -0.38
H 3.23 0.65 -0.98
H 1.97 -0.04 -2.01
H -2.56 -1.01 -0.31
H -2.98 0.55 0.37
H -2.73 -0.85 1.46
H 1.32 -0.59 1.95
H -0.92 0.46 -2.16

Changing bonds at start, saddle and product (Å; atoms numbered as listed): S2–C3 1.80, 1.88, 2.70; O5–H15 0.96, 1.08, 1.67; N6–F8 1.47, 2.06, 3.79; S2–N6 2.65, 2.27, 1.69; F8–H15 2.08, 1.31, 0.94


NC1(C(=S)SN=C=O)CC1 → NC1=C([S-])[S+](N=C=O)CC1 ([1,3] shift of a group)

Start (Å)
N 1.14 -1.92 0.73
C 0.74 -0.62 0.29
C -0.66 -0.43 -0.19
S -1.60 -1.65 -0.73
S -1.18 1.24 -0.14
N -2.63 1.13 -0.95
C -3.57 1.90 -0.95
O -4.53 2.55 -1.04
C 1.82 0.15 -0.45
C 1.48 0.52 0.96
H 0.92 -2.59 0.00
H 0.59 -2.19 1.54
H 2.73 -0.41 -0.63
H 1.50 0.82 -1.24
H 0.97 1.46 1.13
H 2.16 0.21 1.74

Saddle point (Å), 26.8 kcal/mol above the start
N 1.07 -2.18 0.13
C 0.63 -0.95 -0.07
C -0.76 -0.70 0.11
S -1.88 -1.93 0.11
S -1.12 0.98 0.36
N -2.55 1.07 -0.65
C -3.36 1.97 -0.69
O -4.18 2.79 -0.81
C 1.60 0.16 -0.32
C 1.27 1.06 0.80
H 2.03 -2.43 -0.07
H 0.38 -2.89 0.33
H 2.62 -0.23 -0.33
H 1.39 0.62 -1.28
H 1.26 2.13 0.66
H 1.46 0.70 1.80

Product (Å), 3.9 kcal/mol from the start
N 0.77 -2.29 -0.26
C 0.48 -1.07 0.10
C -0.73 -0.84 0.83
S -1.85 -2.04 1.14
S -0.87 0.84 1.08
N -1.29 1.93 -0.78
C -2.48 1.99 -1.00
O -3.63 2.08 -1.26
C 1.29 0.13 -0.24
C 0.85 1.22 0.73
H 1.60 -2.53 -0.78
H 0.07 -2.99 -0.01
H 2.36 -0.07 -0.21
H 1.01 0.44 -1.25
H 0.88 2.21 0.30
H 1.40 1.18 1.67

Bond lengths, start to saddle to product (Å; atoms in order): C2–C10 1.51, 2.29, 2.40; S5–C10 2.96, 2.43, 1.80


CC(C)COC(=N)CO → CC(C)COC1(N)CO1

Start (Å)
C 0.12 0.53 0.48
O -0.66 -0.28 -0.40
C -1.40 0.35 -1.32
N -1.52 1.60 -1.53
C -2.16 -0.62 -2.17
C 0.92 -0.38 1.40
C 1.66 0.47 2.42
C 1.88 -1.24 0.60
O -2.93 0.03 -3.14
H -0.55 1.18 1.06
H 0.80 1.16 -0.11
H -0.98 2.18 -0.91
H -1.44 -1.30 -2.64
H -2.80 -1.22 -1.51
H 0.21 -1.02 1.91
H 2.23 -0.16 3.09
H 0.97 1.06 3.03
H 2.35 1.15 1.93
H 2.44 -1.90 1.26
H 1.36 -1.85 -0.14
H 2.60 -0.61 0.07
H -2.77 0.97 -3.01

Saddle point (Å), 44.5 kcal/mol above the start
C 0.01 0.49 0.57
O -0.86 -0.41 -0.15
C -1.71 0.06 -1.00
N -1.97 1.36 -1.11
C -2.35 -0.85 -2.01
C 1.07 -0.34 1.26
C 1.94 0.58 2.11
C 1.91 -1.11 0.24
O -1.91 -0.26 -3.15
H -0.58 1.05 1.29
H 0.48 1.17 -0.14
H -1.38 2.05 -0.69
H -1.97 -1.87 -1.81
H -3.45 -0.87 -1.86
H 0.56 -1.05 1.91
H 2.71 -0.00 2.63
H 1.36 1.11 2.87
H 2.45 1.32 1.49
H 2.65 -1.72 0.74
H 1.29 -1.75 -0.38
H 2.43 -0.41 -0.42
H -2.35 1.54 -2.03

Product (Å), 22.5 kcal/mol from the start
C 0.07 0.48 0.45
O -0.95 -0.42 0.01
C -1.78 0.10 -0.94
N -2.57 1.19 -0.49
C -2.24 -0.80 -1.97
C 1.15 -0.32 1.16
C 2.17 0.64 1.76
C 1.81 -1.31 0.20
O -1.21 0.18 -2.25
H -0.36 1.21 1.14
H 0.49 1.00 -0.41
H -1.98 1.94 -0.16
H -1.89 -1.83 -1.95
H -3.19 -0.62 -2.46
H 0.67 -0.88 1.96
H 2.95 0.09 2.29
H 1.71 1.33 2.46
H 2.66 1.22 0.97
H 2.55 -1.91 0.73
H 1.08 -1.97 -0.25
H 2.32 -0.77 -0.60
H -3.13 1.54 -1.25

Changing bonds at start, saddle and product (Å; atoms numbered as listed): O9–H22 0.97, 2.17, 2.56; C3–O9 2.40, 2.18, 1.43; N4–H22 2.03, 1.02, 1.01